Easiest reactions found, calculated (gas phase, electronic energies; products apart; ±3 kJ/mol)

product, barrier, reaction energy (kJ/mol)

BNO/C=C(\C)CCC(=C)C
B=N.C=C(C)CCC(C)C=O	117	-128